Computed reactions, easiest found (electronic energies, gas phase; closed-shell steps only)

O=C(O)Cc1ccc(-c2cccs2)[nH]1

| product | reaction energy (kcal/mol) | barrier (kcal/mol) | kind |
|---|---|---|---|
| O=C(O)Cc1ccc(C2C=CC=[S+]2)[n-]1 | 66 ± 3 | 82 ± 1 | [1,3] hydrogen shift |